Calculated barriers (electronic energies, gas phase; ±0.5 kcal/mol)

reactant: O=[C:1]1C=N[CH:2]1Cl
product: O=[C:1]=C/N=[CH:2]/Cl
bonds: broken C1–C2
barrier: 28 kcal/mol

reactant: O=[C:1]1[CH:2]=[N:3][CH:4]1Cl
product: O=[C:1]=[CH:4]Cl.[CH:2]#[N:3]
bonds: broken C1–C2, N3–C4
barrier: 38 kcal/mol

reactant: O=[C:1]1C(Cl)N=[CH:2]1
product: O=[CH:1]C(Cl)[N+]#[C-:2]
bonds: broken C1–C2, C2–H3; formed C1–H3
barrier: 60 kcal/mol